Easiest reactions found, calculated (electronic energies, gas phase; reactants and products apart; closed-shell steps only; from a machine-learned potential)

Start: NC/C(Cl)=C\N[SiH](CF)ON
- C=C(Cl)/C=N/[SiH](CF)ON.N: barrier 164 ± 3 kJ/mol, energy change 78 ± 3 kJ/mol  (loss of ammonia)
- NC/C(Cl)=C\N[Si](N)(O)CF: barrier 209 ± 3 kJ/mol, energy change -319 ± 3 kJ/mol
- NC/C(Cl)=C\N[SiH](N)OCF: barrier 216 ± 9 kJ/mol, energy change -281 ± 3 kJ/mol
- N=C/C(Cl)=C\N.NO[SiH2]CF: barrier 315 ± 3 kJ/mol, energy change 158 ± 3 kJ/mol
- F.[CH2-][Si]1(N/C=C(/Cl)CN)[NH2+]O1: barrier 347 ± 3 kJ/mol, energy change 138 ± 3 kJ/mol  (loss of hydrogen fluoride)

---

Start: CON(C)C1(C)CO1
- C=NC1(C)CO1.CO: barrier 250 ± 2 kJ/mol, energy change -75 ± 2 kJ/mol  (loss of methanol)
- C/N=C(/C)OCOC: barrier 260 ± 3 kJ/mol, energy change -192 ± 2 kJ/mol

---

Start: CCO/C(O)=C/CC(C)S
- CCO[C@]1(O)CC[C@H](C)S1: barrier 160 ± 3 kJ/mol, energy change -62 ± 3 kJ/mol
- C=C.CC(S)CCC(=O)O: barrier 170 ± 3 kJ/mol, energy change -23 ± 3 kJ/mol  (loss of ethylene)
- CC(S)CC=C=O.CCO: barrier 195 ± 3 kJ/mol, energy change 73 ± 3 kJ/mol  (loss of ethanol)
- CCOC(=O)CCC(C)S: barrier 221 ± 3 kJ/mol, energy change -103 ± 3 kJ/mol  ([1,3] hydrogen shift)
- C=CC(O)OCC.CC=S: barrier 225 ± 3 kJ/mol, energy change 120 ± 3 kJ/mol
- C=CC(=O)OCC.CCS: barrier 261 ± 3 kJ/mol, energy change 3 ± 3 kJ/mol
- C/C=C(\O)OCC.CC=S: barrier 305 ± 3 kJ/mol, energy change 97 ± 3 kJ/mol

---

Start: CSCC(O)Cl.C[C-]1[S+]2OC12O
- CSCC(Cl)O/C(O)=C(/C)SO: barrier 241 ± 4 kJ/mol, energy change -100 ± 4 kJ/mol

---

Start: C#COC(N)(O)P
- C=C=O.NC(=O)P: barrier 19 ± 2 kJ/mol, energy change -154 ± 2 kJ/mol  (loss of ketene)
- C=C=O.N=C(O)P: barrier 51 ± 2 kJ/mol, energy change -106 ± 2 kJ/mol  (loss of ketene)

---

Start: S=COCC1=NCCC1
- SC1OCC2=CCCN21: barrier 167 ± 3 kJ/mol, energy change 31 ± 3 kJ/mol
- O=CSCC1=NCCC1: barrier 186 ± 3 kJ/mol, energy change -55 ± 3 kJ/mol  ([1,3] shift of a group)
- C=C1CCCN1SC=O: barrier 194 ± 3 kJ/mol, energy change 9 ± 3 kJ/mol  ([3,3] sigmatropic shift)
- C=C1CCCN1.O=C=S: barrier 207 ± 3 kJ/mol, energy change -69 ± 3 kJ/mol
- S=CO/C=C1\CCCN1: barrier 283 ± 3 kJ/mol, energy change 30 ± 3 kJ/mol  ([1,3] hydrogen shift)
- C1=C2CCCN2SCO1: barrier 299 ± 3 kJ/mol, energy change 50 ± 3 kJ/mol